Computed reactions, easiest found (electronic energies, gas phase)

**C=C(C)[BH2-][NH2+][C@H]1[C@@H](Cl)P1C**

| product | barrier (kcal/mol) | reaction energy (kcal/mol) |
|---|---|---|
| CC(C)BN[C@H]1[C@@H](Cl)P1C | 47.4 ± 0.7 | -33.6 ± 0.7 |
| C=C(C)[BH2-][NH2+]/C(=C\Cl)PC | 55.0 ± 2.1 | -1.3 ± 0.7 |